Computed reactions, easiest found (gas phase, electronic energies; reactants and products apart)

{
 "reactant": "Cl.O=C(F)CC1CCC1",
 "reactions_kcal_mol": [
  {
   "product": "F.O=C(Cl)CC1CCC1",
   "reaction_energy": 3.0,
   "barrier": 26.2,
   "error": 0.6
  },
  {
   "product": "OC(F)(Cl)CC1CCC1",
   "reaction_energy": 0.4,
   "barrier": 33.7,
   "error": 0.6,
   "type": "addition"
  }
 ]
}
{
 "reactant": "C#N.CCCC(=O)F",
 "reactions_kcal_mol": [
  {
   "product": "CC/C=C(/F)OC=N",
   "reaction_energy": 18.3,
   "barrier": 45.5,
   "error": 0.6,
   "type": "addition"
  },
  {
   "product": "CC/C=C(\\F)OC=N",
   "reaction_energy": 18.2,
   "barrier": 45.6,
   "error": 0.6,
   "type": "addition"
  },
  {
   "product": "CC(C=N)CC(=O)F",
   "reaction_energy": -7.2,
   "barrier": 93.9,
   "error": 0.6,
   "type": "addition"
  }
 ]
}
{
 "reactant": "C#N.NC(=O)CC(=O)F",
 "reactions_kcal_mol": [
  {
   "product": "N=CO/C(N)=C\\C(=O)F",
   "reaction_energy": 10.9,
   "barrier": 39.7,
   "error": 0.6,
   "type": "addition"
  },
  {
   "product": "N=CO/C(F)=C\\C(N)=O",
   "reaction_energy": 16.9,
   "barrier": 43.3,
   "error": 0.6,
   "type": "addition"
  },
  {
   "product": "N=COC(=N)CC(=O)F",
   "reaction_energy": 9.0,
   "barrier": 47.6,
   "error": 0.6,
   "type": "addition"
  }
 ]
}
{
 "reactant": "C#N.O=C(F)Cc1ccc(C(F)(F)F)cc1",
 "reactions_kcal_mol": [
  {
   "product": "O=C(F)CC1=C[C@@H]2N=C[C@H]1C=C2C(F)(F)F",
   "reaction_energy": 20.2,
   "barrier": 44.3,
   "error": 1.1,
   "type": "[4+2] cycloaddition"
  }
 ]
}
{
 "reactant": "C#N.COc1ccc(CC(=O)F)cc1",
 "reactions_kcal_mol": [
  {
   "product": "COC1=CC(C=N)/C(=C\\C(=O)F)C=C1",
   "reaction_energy": 16.7,
   "barrier": 41.9,
   "error": 1.0,
   "type": "addition"
  },
  {
   "product": "CO[C@]1(C#N)C=C[C@H](CC(=O)F)C=C1",
   "reaction_energy": 13.0,
   "barrier": 54.4,
   "error": 1.0,
   "type": "addition"
  },
  {
   "product": "COC1=CC(C#N)C(CC(=O)F)=CC1",
   "reaction_energy": 2.0,
   "barrier": 56.3,
   "error": 1.0,
   "type": "addition"
  }
 ]
}
{
 "reactant": "C#N.C=CCCC(=O)F",
 "reactions_kcal_mol": [
  {
   "product": "C=CC/C=C(\\F)OC=N",
   "reaction_energy": 18.3,
   "barrier": 45.7,
   "error": 0.6,
   "type": "addition"
  },
  {
   "product": "C=CC/C=C(/F)OC=N",
   "reaction_energy": 18.8,
   "barrier": 47.2,
   "error": 0.6,
   "type": "addition"
  }
 ]
}
{
 "reactant": "C#N.O=C(F)C[SiH3]",
 "reactions_kcal_mol": [
  {
   "product": "N=CO/C(F)=C\\[SiH3]",
   "reaction_energy": 16.2,
   "barrier": 42.4,
   "error": 0.5,
   "type": "addition"
  },
  {
   "product": "O=C(C[SiH3])/N=C\\F",
   "reaction_energy": -1.5,
   "barrier": 48.4,
   "error": 0.5
  },
  {
   "product": "FC1C[SiH2]N=CO1",
   "reaction_energy": -23.8,
   "barrier": 57.2,
   "error": 0.5
  }
 ]
}
{
 "reactant": "C#N.CC#CCC(=O)F",
 "reactions_kcal_mol": [
  {
   "product": "CC(=C=CC(=O)F)C=N",
   "reaction_energy": -14.3,
   "barrier": 33.0,
   "error": 0.7,
   "type": "addition"
  },
  {
   "product": "C=C=C(C=N)CC(=O)F",
   "reaction_energy": -7.8,
   "barrier": 34.0,
   "error": 0.7,
   "type": "addition"
  },
  {
   "product": "CC#C/C=C(/F)OC=N",
   "reaction_energy": 13.5,
   "barrier": 41.4,
   "error": 0.6,
   "type": "addition"
  },
  {
   "product": "C=C=C(CC(=O)F)N=C",
   "reaction_energy": -1.4,
   "barrier": 42.6,
   "error": 0.6,
   "type": "addition"
  }
 ]
}